Computed barriers and reaction energies (electronic energies, gas phase; reactants and products apart; ±0.6 kcal/mol)

C[C@:1]1([Cl:2])N[S:3][C@H:4]1[OH:5]>>C/[C:1]([NH+]=[S:3])=[CH:4]\[O-:5].[ClH:2]
broken C1–Cl2, S3–C4, O5–H6; formed Cl2–H6
barrier 18 kcal/mol; reaction energy 5 kcal/mol

C[C@]1(Cl)N[S:1][C@H:2]1[OH:3]>>CC(Cl)(N[SH:1])[CH:2]=[O:3]
broken S1–C2, O3–H4; formed S1–H4
barrier 41 kcal/mol; reaction energy -8 kcal/mol

CC(N)(N)[CH:1]=[O:2].SCOC(=[CH2:3])[CH3:4]>>CC(N)(N)[CH:1]([OH:2])[CH2:3]C(OCS)=[CH2:4]
broken C4–H5; formed C1–C3, O2–H5
barrier 28 kcal/mol; reaction energy -16 kcal/mol

OC1C[S:1][N:2]=[N:3][C:4](=S)O1>>OC1C[S:1][C:4](=S)O1.[N:2]#[N:3]
broken S1–N2, N3–C4; formed S1–C4
barrier 16 kcal/mol; reaction energy -77 kcal/mol

C1SN=NC(=[S:3])[O:4][CH:2]1[OH:1]>>C(S/N=N\C([SH:3])=[O:4])[CH:2]=[O:1]
broken O1–H5, C2–O4; formed S3–H5
barrier 21 kcal/mol; reaction energy -12 kcal/mol

OC1O[C:5](=S)[N:4]=[N:3][S:2][CH2:1]1>>OC(O[CH:5]=S)[CH:1]=[S:2].[N:3]#[N:4]
broken C1–H6, S2–N3, N4–C5; formed C5–H6
barrier 22 kcal/mol; reaction energy -48 kcal/mol

S=[C:6]1[N:5]=[N:4][S:3]C[CH:2]([OH:1])[O:7]1>>C([CH:2]=[O:1])[SH:3].S=[C:6]=[O:7].[N:4]#[N:5]
broken O1–H8, C2–O7, S3–N4, N5–C6; formed S3–H8
barrier 29 kcal/mol; reaction energy -78 kcal/mol

C1SN=N[C:2](=[S:3])OC1[OH:1]>>C1SN=N[C@:2]2([SH:3])O[C@H]1[O:1]2
broken O1–H4; formed O1–C2, S3–H4
barrier 49 kcal/mol; reaction energy 6 kcal/mol

OC[C@@]1(Cl)NN[C@@:1]1([OH:2])[F:3]>>OCC1(Cl)NN[C:1]1=[O:2].[FH:3]
broken C1–F3, O2–H4; formed F3–H4
barrier 32 kcal/mol; reaction energy 2 kcal/mol

OC[C@:1]1([Cl:2])[C@](O)(F)N[NH:3]1>>OC[C:1]1=[N:3]NC1(O)F.[ClH:2]
broken C1–Cl2, N3–H4; formed Cl2–H4
barrier 36 kcal/mol; reaction energy 18 kcal/mol

OC[C@@]1(Cl)N[NH:1][C@:2]1(F)[OH:3]>>OCC(Cl)(N[NH2:1])[C:2](F)=[O:3]
broken N1–C2, O3–H4; formed N1–H4
barrier 38 kcal/mol; reaction energy -17 kcal/mol